Computed reactions and their energies (gas phase, electronic energies; products apart; ±0.5 kcal/mol)

reaction, reaction energy (kcal/mol)
C/C=C1\C(=O)C[C@H]2CO[C@@]12C >> C/C=C1\C(=O)CC=C1C.C=O  7
C/C=C1\C(=O)C[C@H]2CO[C@@]12C >> C=CCC(=O)/C(=C\C)C(C)=O  -2
C/C=C1\C(=O)C[C@H]2CO[C@@]12C >> C/C=C1\C(O)=C[C@H]2CO[C@@]12C  9
C/C=C1\C(=O)C[C@H]2CO[C@@]12C >> C/C=C1\C(=O)CC(CO)=C1C  -13